Computed reactant, transition state and product (gas phase, no zero-point energy; ±1.1 kcal/mol)

O=C(O)C(Cc1cccs1)OC(F)(F)F → C=C1SC=CC1O/C(O)=C\OC(F)(F)F ([3,3] sigmatropic shift)

22
reactant, positions in Å
C 0.122 -0.190 -1.319
C -1.197 -0.296 -0.553
C -1.438 0.932 0.311
O -1.528 0.954 1.502
O -1.532 2.024 -0.477
C 1.306 0.089 -0.447
C 1.895 1.306 -0.228
C 2.991 1.237 0.676
C 3.212 -0.034 1.123
S 2.090 -1.142 0.460
O -1.141 -1.452 0.276
C -2.285 -2.145 0.369
F -3.325 -1.386 0.720
F -2.125 -3.095 1.265
F -2.617 -2.720 -0.799
H 0.022 0.619 -2.040
H 0.249 -1.120 -1.874
H -2.016 -0.380 -1.267
H -1.678 2.775 0.112
H 1.556 2.212 -0.707
H 3.586 2.086 0.974
H 3.970 -0.376 1.806

22
transition state, 68.0 kcal/mol above the reactant
C 0.888 -0.315 -1.858
C -1.544 -0.300 -0.772
C -1.135 0.940 -0.391
O -0.351 1.184 0.596
O -1.449 1.965 -1.242
C 1.488 -0.087 -0.667
C 1.413 1.171 0.037
C 2.141 1.109 1.277
C 2.561 -0.144 1.564
S 2.194 -1.323 0.358
O -1.173 -1.403 -0.008
C -2.121 -1.867 0.830
F -2.488 -0.971 1.740
F -1.625 -2.922 1.450
F -3.228 -2.240 0.180
H 0.537 0.518 -2.449
H 0.848 -1.302 -2.297
H -2.254 -0.471 -1.566
H -1.298 2.776 -0.746
H 1.339 2.084 -0.536
H 2.282 1.955 1.930
H 3.088 -0.454 2.452

22
product, +58.4 kcal/mol relative to the reactant
C 1.288 -0.477 -1.986
C -1.860 -0.131 -0.588
C -1.064 0.919 -0.402
O -0.109 0.962 0.544
O -1.178 2.004 -1.215
C 1.615 -0.243 -0.714
C 1.265 1.019 0.036
C 2.144 1.064 1.240
C 2.776 -0.087 1.486
S 2.521 -1.355 0.310
O -1.574 -1.322 0.068
C -2.539 -1.754 0.901
F -2.803 -0.884 1.874
F -2.133 -2.884 1.443
F -3.692 -1.983 0.261
H 0.746 0.268 -2.550
H 1.542 -1.404 -2.480
H -2.683 -0.127 -1.283
H -1.092 2.792 -0.670
H 1.348 1.890 -0.615
H 2.186 1.926 1.886
H 3.410 -0.292 2.336

Changing bonds at start, saddle and product (Å; atoms numbered as listed): C1-C2 1.53, 2.66, 3.46; O4-C7 3.85, 1.85, 1.47